Calculated reactions (electronic energies, gas phase; relative to separate molecules; ±0.6 kcal/mol)

reactant: C=CC(=C)C.CC=N
product: CC1=CCC(C)NC1
barrier: 30.4 kcal/mol

reactant: C=CC(=C)C.CC=N
product: C=CC(=C)CC(C)N
barrier: 35.1 kcal/mol

reactant: C=CC(=C)C.CC=N
product: C=CNCCC(=C)C
barrier: 44.6 kcal/mol

reactant: C=CC(=C)C.N=CCC(N)=O
product: C=C(C)CCN/C=C\C(N)=O
barrier: 38.4 kcal/mol